Retro-[4+2] cycloaddition, calculated barrier and reaction energy (electronic energies, gas phase; products apart; closed-shell steps only; ±0.6 kcal/mol)

barrier, reaction energy in kcal/mol
- CC1=C=C(O)CSC1N → C/C(C#CO)=C\N.C=S: 38.1, 36.4
- CNC1=C=CC(C)CS1 → C/C=C/C#CNC.C=S: 43.1, 32.1
- CC1=C(C)CC(C)NC1 → C=C(C)C(=C)C.CC=N: 58.2, 31.2
- N[C@@H]1N=C=C(F)O[C@H]1O → N/C=N/C#CF.O=CO: 30.8, -8.0
- NC1=NC(=S)CCC1 → C=C.C=C(N)N=C=S: 65.1, 42.1
- CCSC1=COCCC1NC → C=C.CCS/C(C=O)=C\NC: 45.1, 16.8
- N[C@@H]1N=C=C(F)O[C@H]1O → N#CC(=O)F.N/C=C/O: 13.7, -35.7
- CC1=C=C(O)CSC1N → C/C(C#CO)=C/N.C=S: 39.4, 33.9
- CC1=C=COC(Cl)=N1 → CC#CC=O.N#CCl: 34.4, -0.8
- CC12CCCC1=NCCS2 → C=NC1=C(C)CCC1.C=S: 56.0, 46.9
- CNC1=C=CC(C)CS1 → C#CC(=S)NC.C=CC: 37.5, 11.0
- CC1CC2=C(ON1)N(C)C2=O → C=C1C(=O)N(C)C1=O.CC=N: 18.3, -40.9